Calculated reactions, lowest barriers found (gas phase, no zero-point energy; closed-shell steps only; ±0.6 kcal/mol)

Reactions of Cn1[c-][n+](C)cc1CN
* Cc1nc(CN)cn1C, reaction energy -34.3 kcal/mol, activation energy 60.1 kcal/mol  ([1,2] shift of a group)
* [C-]#[N+]C(C)/C(CN)=N/C, reaction energy 8.7 kcal/mol, activation energy 82.9 kcal/mol
* C/N=C1\C=C(CN)N1C, reaction energy 19.0 kcal/mol, activation energy 87.8 kcal/mol  ([1,2] shift of a group)